Calculated barriers (gas phase, electronic energies; relative to separate molecules; from a machine-learned potential)

From O=C/C=C\CS.[SiH3]CC1=CN1
→ O=CC[C@@H](CS)[C@@H]1N=C1C[SiH3]: barrier 5 ± 3 kJ/mol
→ [SiH3]C[C@@]12N[C@@H]1OC=C[C@H]2CS: barrier 39 ± 3 kJ/mol
→ SCC/C=C\O[SiH2]CC1=CN1: barrier 105 ± 3 kJ/mol


From CC1SNC=C1Br
→ C/C=C(Br)\C=[NH+]/[S-]: barrier 128 ± 2 kJ/mol
→ C[C@@H]1S[C@]1(Br)C=N: barrier 181 ± 9 kJ/mol
→ CC1[SH+][N-]C=C1Br: barrier 255 ± 2 kJ/mol
→ Brc1cnsc1.C: barrier 320 ± 2 kJ/mol


From BrC1N=CCO1.C/C(F)=C1\CS1
→ C[C@@H](F)[C@]1([C@H]2COC(Br)=N2)CS1: barrier 174 ± 9 kJ/mol
→ C[C@@](F)([C@H]1COC(Br)=N1)[C@H]1CS1: barrier 181 ± 4 kJ/mol


From O[C@@H]1[C@@H]2CCN(C2)[C@@H]1Br
→ Br.O=C1CN2CCC1C2: barrier 210 ± 3 kJ/mol
→ O=CC1CCN(CBr)C1: barrier 342 ± 3 kJ/mol
→ O=CC(Br)N1CCCC1: barrier 375 ± 3 kJ/mol


From C#CC(C)(/C=C\O)/C(O)=C\C
→ C#C[C@@]1(C)C=CO[C@]1(O)CC: barrier 165 ± 2 kJ/mol
→ C#C[C@@]1(C)[C@H](CO)[C@]1(O)C=C: barrier 218 ± 2 kJ/mol
→ C#CC(C)(/C=C\O)C(=O)CC: barrier 231 ± 2 kJ/mol
→ C#C/C(C)=C\C=O.C/C=C/O: barrier 241 ± 2 kJ/mol
→ C=C1O/C(=C/C)C1(C)/C=C\O: barrier 303 ± 3 kJ/mol


From C=C(C)OCC(C)C=O
→ C=C(C)C=O.CC(C)=O: barrier 187 ± 2 kJ/mol
→ CC1=COC(C)(C)OC1: barrier 187 ± 2 kJ/mol
→ C=C1COCC(C)CO1: barrier 274 ± 2 kJ/mol
→ C=C(C)OC/C(C)=C\O: barrier 303 ± 2 kJ/mol
→ C=C(C)O/C=C/C.C=O: barrier 318 ± 2 kJ/mol
→ C=CCOC(=C)C.C=O: barrier 344 ± 2 kJ/mol
→ C=C=C.CC(C=O)CO: barrier 363 ± 2 kJ/mol